Loss of acetic acid: 4 computed examples (gas phase, electronic energies; products apart; closed-shell steps only; ±2 kJ/mol)

(barrier, reaction energy; kJ/mol)
- CC(O)(O)C#CC(=C=O)CO → C#CC(=C=O)CO.CC(=O)O: 256, -11
- C=COC(C)(CC)OC(=C)O → C=COC(=C)CC.CC(=O)O: 149, -39
- CC(O)O[SiH2]O → CC(=O)O.O[SiH3]: 277, 135
- C/C=N/OC(C)(O)OC → C/C=N/OC.CC(=O)O: 320, -9